Calculated reactions (electronic energies, gas phase; relative to the pair in contact)

C=[C:1]=[CH-:2].[OH2:3] → C=[C:1]([CH2-:2])[OH:3] (addition): broken H4-O3; formed C1-O3, C2-H4; barrier 22 ± 1 kcal/mol

SCc1ccn[cH:1]c1.[O-][N+]([O-])=[CH2:2] → O=[N+]([O-])[CH2:2][CH:1]1C=C(CS)C=C[N-]1 (addition): formed C1-C2; barrier 25 ± 1 kcal/mol

SCc1ccnc[cH:1]1.[O-][N+]([O-])=[CH2:2] → O=[N+]([O-])[CH3:2].SCC1=[C:1]=C[N-]C=C1 (hydrogen transfer between molecules): broken C1-H3; formed H3-C2; barrier 37 ± 1 kcal/mol

[O-][N+]([O-])=[CH2:3].c1cc([CH2:1][SH:2])ccn1 → O=[N+]([O-])[CH2:3][S-:2].c1cc([CH3:1])ccn1 (exchange): broken C1-S2, S2-H4; formed C1-H4, S2-C3; barrier 58 ± 2 kcal/mol

C=[N+:2]([O-])[O-:3].c1cc(C[SH:1])ccn1 → C=[N:2][O-].c1cc(C[SH:1]=[O:3])ccn1 (substitution at oxygen): broken N2-O3; formed S1-O3; barrier 64 ± 1 kcal/mol